Lowest calculated barriers found (gas phase, electronic energies; reactants and products apart; closed-shell steps only)

reactant: CN(C)C#CC(C)(N)N
product: CC(=N)C#CN(C)C.N
barrier: 234 ± 3 kJ/mol
reaction energy: 28 ± 3 kJ/mol

reactant: CN(C)C#CC(C)(N)N
product: C=[N+](C)/[C-]=C/C(C)(N)N
barrier: 252 ± 3 kJ/mol
reaction energy: 103 ± 3 kJ/mol

reactant: CN(C)C#CC(C)(N)N
product: CC(=C=C(N)N)N(C)C
barrier: 305 ± 9 kJ/mol
reaction energy: -44 ± 3 kJ/mol

reactant: CN(C)C#CC(C)(N)N
product: C.CN(C)C#CC(=N)N
barrier: 353 ± 9 kJ/mol
reaction energy: 13 ± 3 kJ/mol

reactant: CN(C)C#CC(C)(N)N
product: CN(C)/C=C1\CC1(N)N
barrier: 378 ± 3 kJ/mol
reaction energy: 8 ± 3 kJ/mol

* * *

reactant: C=C=C(C)CC(=N)F
product: C=C(F)NCC#CC
barrier: 203 ± 2 kJ/mol
reaction energy: 65 ± 2 kJ/mol

reactant: C=C=C(C)CC(=N)F
product: CC1=C(C)N=C(F)C1
barrier: 297 ± 3 kJ/mol
reaction energy: -117 ± 2 kJ/mol

reactant: C=C=C(C)CC(=N)F
product: C=C1NC(F)C=C1C
barrier: 323 ± 9 kJ/mol
reaction energy: -101 ± 2 kJ/mol

reactant: C=C=C(C)CC(=N)F
product: CC1=CCN=C(F)C1
barrier: 420 ± 3 kJ/mol
reaction energy: -121 ± 2 kJ/mol

* * *

reactant: N=C1C[C@@H]2C[C@H]12.NN=C=CCO
product: N/N=C(/C=C/O)[C@@]1(N)C[C@@H]2C[C@@H]21
barrier: 175 ± 4 kJ/mol
reaction energy: -138 ± 4 kJ/mol

* * *

reactant: CC1=C(Cl)C(N)CN1
product: CC1=NCC=C1Cl.N
barrier: 198 ± 2 kJ/mol
reaction energy: 21 ± 2 kJ/mol

reactant: CC1=C(Cl)C(N)CN1
product: Cc1[nH]ccc1Cl.N
barrier: 275 ± 2 kJ/mol
reaction energy: -25 ± 2 kJ/mol

reactant: CC1=C(Cl)C(N)CN1
product: C=[NH+][C-](C)/C(Cl)=C/N
barrier: 282 ± 9 kJ/mol
reaction energy: 150 ± 2 kJ/mol

reactant: CC1=C(Cl)C(N)CN1
product: C[C@@]12NC[C@@H](N1)[C@@H]2Cl
barrier: 307 ± 3 kJ/mol
reaction energy: 65 ± 2 kJ/mol

reactant: CC1=C(Cl)C(N)CN1
product: CC(=N)/C(Cl)=C\CN
barrier: 311 ± 2 kJ/mol
reaction energy: 53 ± 2 kJ/mol